Isomers, calculated energies in kcal/mol (electronic energies, gas phase; best shapes found; ±0.7 kcal/mol)

| isomer | energy |
|---|---|
| CCC(=O)Cl | 0 |
| CC(Cl)C=O | 13 |
| O=CCCCl | 13 |
| C/C(Cl)=C\O | 21 |
| C=CC(O)Cl | 22 |
| C[C@@H]1O[C@H]1Cl | 32 |
| C[C@@H]1O[C@@H]1Cl | 33 |

---

| isomer | energy |
|---|---|
| C[C@@H]1SC[C@H](O)[C@H]1CN | 0 |
| C[C@@H]1C[C@H](N)OCCS1 | 9 |
| CC(/C=C/N)SCCO | 19 |
| C[C@@H](SCCO)[C@@H]1CN1 | 35 |

---

| isomer | energy |
|---|---|
| CCC/C=C(\C=O)CB(O)O | 0 |
| O=COB(O)CCC1CCC1 | 8 |
| OB1C[C@@H](C2CCC2)[C@@H](O)O1 | 10 |
| O=CC(CB(O)O)C1CCC1 | 10 |

---

| isomer | energy |
|---|---|
| C[C@H]1C[C@@H](OC(F)(F)F)C(=O)O1 | 0 |
| CC(=O)CC(C=O)OC(F)(F)F | 15 |
| FC(F)(F)O[C@@H]1C[C@@H]2CO[C@H]1O2 | 22 |
| O=CC(/C=C/CO)OC(F)(F)F | 37 |
| O=C[C@]1(OC(F)(F)F)C[C@@H]1CO | 38 |
| O=C[C@@H](C[C@@H]1CO1)OC(F)(F)F | 45 |

---

| isomer | energy |
|---|---|
| C[C@@H]1C[C@H]2CO[C@]1(C)P2 | 0 |
| C[C@@H]1C=CCO[C@]1(C)P | 15 |
| C/C=C/CCOC(C)=P | 26 |
| CC(=P)C(C)/C=C\CO | 28 |
| CC/C=C\COC(C)=P | 28 |

---

| isomer | energy |
|---|---|
| COCC(C=O)CCC#N | 0 |
| CO[C@@H]1C(=N)CC[C@H]1C=O | 2 |
| COCC1=COC(=N)CC1 | 4 |
| COCC(C=O)CC=C=N | 27 |
| COC[C@@H]1CC=C=N[C@H]1O | 47 |
| COC[C@@H]1CC=C=N[C@@H]1O | 48 |

---

| isomer | energy |
|---|---|
| O=C(Cc1ccc([N+](=O)[O-])cc1)OO | 0 |
| O=NOc1ccc(CC(=O)OO)cc1 | 1 |
| O=C(CC1=CC2O[N+]([O-])=C2C=C1)OO | 56 |

---

| isomer | energy |
|---|---|
| Cc1cc(CC2CC2)co1 | 0 |
| C=CCCC(C)=C=CC=O | 24 |
| CC#CC(C=O)CC1CC1 | 33 |
| CC#C/C(=C\O)CC1CC1 | 33 |
| CC1=C=C(CC2CC2)CO1 | 62 |
| C=C=C1[C@@H](O)[C@@H]1CC1CC1 | 62 |

---

| isomer | energy |
|---|---|
| C/C(=C1/CCNO1)C([SiH3])[SiH3] | 0 |
| C=NOC(=C)C(C)C([SiH3])[SiH3] | 10 |
| C=C/C(ON)=C(/C)C([SiH3])[SiH3] | 16 |
| CC(=C=CCNO)C([SiH3])[SiH3] | 24 |

---

| isomer | energy |
|---|---|
| C/C=C/C(=C\C)N(C)C(C)=O | 0 |
| C/C=C1\[C@@H]2O[C@@](C)([C@H]2C)N1C | 30 |
| C/C=C1\[C@H]([O-])[C@H](C)C(C)=[N+]1C | 46 |